Calculated reactions, lowest barriers found (electronic energies, gas phase; reactants and products apart; from a machine-learned potential)

From COC1=CN(Cl)O1

| product | barrier (kJ/mol) | reaction energy (kJ/mol) | kind |
|---|---|---|---|
| COC(=O)/C=N/Cl | 25 ± 2 | -315 ± 2 | ring opening |
| COC1(Cl)C=NO1 | 85 ± 2 | -139 ± 2 | [1,3] shift of a group |


From NC/N=C(\O)C1CC1

| product | barrier (kJ/mol) | reaction energy (kJ/mol) | kind |
|---|---|---|---|
| NCNC(=O)C1CC1 | 158 ± 2 | -44 ± 2 |  |
| NCN1CCC=C1O | 275 ± 9 | -9 ± 2 | [1,3] shift of a group |
| CCC1O/C1=N\CN | 279 ± 2 | 89 ± 2 |  |
| CC/C=C(O)\N=C\N | 344 ± 9 | -37 ± 2 |  |
| NCN=C=CCCO | 426 ± 3 | 77 ± 2 |  |


From CC1=COOC(O)(S)O1

| product | barrier (kJ/mol) | reaction energy (kJ/mol) | kind |
|---|---|---|---|
| CC(=O)C=O.O=C(O)S | 16 ± 3 | -294 ± 3 | retro-[4+2] cycloaddition |


From CCN[C@@H]1C[C@@]1(C)C=O

| product | barrier (kJ/mol) | reaction energy (kJ/mol) | kind |
|---|---|---|---|
| CCN/C=C/C(C)=C\O | 161 ± 3 | -14 ± 3 |  |


From N[C@@]1(F)CC[Si@@H]1OC=O

| product | barrier (kJ/mol) | reaction energy (kJ/mol) | kind |
|---|---|---|---|
| F.N=C1CC[SiH]1OC=O | 168 ± 3 | 62 ± 3 | loss of hydrogen fluoride |
| C=O.[O-][Si@@]12CC[C@]1(F)[NH2+]2 | 254 ± 3 | 189 ± 3 | loss of formaldehyde |


From C1=NCCC1.O[C@@]12CS[C@@H]1S2

| product | barrier (kJ/mol) | reaction energy (kJ/mol) | kind |
|---|---|---|---|
| C1=NCCC1.O=C1CSC1S | 6 ± 3 | -59 ± 3 |  |